Calculated barriers (gas phase, electronic energies; closed-shell steps only; ±1.5 kJ/mol)

Reactions of C[C@H]1O[C@@]2(C)OC[C@@H]12
1. C=CC(C)OC(C)=O; activation energy 172 kJ/mol
2. C=O.CC1=CC(C)O1; activation energy 198 kJ/mol  (retro-[2+2] cycloaddition)
3. CC1=CCO1.CC=O; activation energy 200 kJ/mol  (retro-[2+2] cycloaddition)


Reactions of CC1=CC/C(=C/N)O1
1. CC(=O)CC=C=CN; activation energy 348 kJ/mol